Loss of methane, calculated (electronic energies, gas phase; products apart, ions in contact; closed-shell steps only; ±0.7 kcal/mol)

barrier, reaction energy in kcal/mol
CO[C@](C)(N)N(C)[C@H](C)N | C.COC(=N)N(C)C(C)N | 70 | -1
CCN/C(=C/F)C(C)CF | C.C=N/C(=C/F)C(C)CF | 107 | 17
COCC[NH2+]C(C)(C)C | C.COCC[NH+]=C(C)C | 87 | 16
CC/N=N\C(C)(C)CC | C.C/C=N/N=C(\C)CC | 74 | -7
C[C@H](S)[C@@](C)(N)C(C)(C)O | C.CC(=O)[C@](C)(N)[C@H](C)S | 90 | 6
C[C@H]1CN=N[C@H](C)C1 | C.CC1C=NN=CC1 | 74 | 12